Calculated reactions, lowest barriers found (gas phase, no zero-point energy; relative to the pair in contact; products in contact)

product, barrier, reaction energy (kcal/mol)

CSCF.[OH-]
CS[CH-]F.O	7.0 ± 0.4	5.8 ± 0.3  (hydrogen transfer between molecules)
O.[CH2-]SCF	7.2 ± 0.4	4.4 ± 0.4  (hydrogen transfer between molecules)
CO.FC[S-]	55.8 ± 0.4	-23.6 ± 0.3  (substitution at carbon)


FCOc1ccccc1.[OH-]
FCOc1[c-]cccc1.O	6.7 ± 0.7	4.8 ± 0.7  (hydrogen transfer between molecules)
F[CH-]Oc1ccccc1.O	10.6 ± 0.7	9.9 ± 0.7  (hydrogen transfer between molecules)
OC1C=C[CH-]C=C1OCF	16.3 ± 0.7	14.2 ± 0.7  (addition)


FCc1cccs1.[OH-]
F[CH-]c1cccs1.O	8.6 ± 0.6	2.8 ± 0.6  (hydrogen transfer between molecules)
FCc1c[c-]cs1.O	10.5 ± 0.6	6.5 ± 0.6  (hydrogen transfer between molecules)


CP(C)CF.[OH-]
O.[CH2-]P(C)CF	9.9 ± 0.4	4.2 ± 0.4  (hydrogen transfer between molecules)
CP(C)[CH-]F.O	10.7 ± 0.4	9.8 ± 0.5  (hydrogen transfer between molecules)
CP(C)O.[CH2-]F	46.9 ± 0.5	28.5 ± 0.4  (substitution at phosphorus)


CC#CCF.[OH-]
O.[CH2-]C#CCF	0.4 ± 0.4	-10.7 ± 0.4  (hydrogen transfer between molecules)
C[C-]=C=CF.O	3.8 ± 0.4	0.9 ± 0.4  (hydrogen transfer between molecules)
C/C(O)=[C-]/CF	8.5 ± 0.4	-10.0 ± 0.4  (addition)


C[S-].FCCl
CSCF.[Cl-]	9.6 ± 0.3	-30.1 ± 0.3  (substitution at carbon)


C#CCCF.C[S-]
[CH-]=C(CCF)SC	8.8 ± 0.5	5.3 ± 0.5  (addition)
CS/C=[C-]\CCF	12.4 ± 0.5	7.2 ± 0.5  (addition)
CSCCF.[C-]#C	52.8 ± 0.5	20.3 ± 0.5  (substitution at carbon)


C#CCCF.C=[NH2+]
[NH3+]CC=C=CCF	10.0 ± 0.5	-31.3 ± 0.5  (addition)
C=C(C=[NH2+])CCF	24.7 ± 0.5	-55.3 ± 0.5  (addition)
C=[NH+]C(=C)CCF	29.0 ± 0.5	-40.7 ± 0.5  (addition)
C=[NH+]/C=C/CCF	38.0 ± 0.5	-38.4 ± 0.5  (addition)